Calculated start, saddle point and product (gas phase, electronic energies; ±4 kJ/mol)

C=CCC(=S)Cc1ccccc1 → S=C1CC2=C[C@@H]3C=C[C@H]2C[C@@H]3C1

Start (Å)
C -0.594 -1.465 -1.480
C 0.884 -1.236 -1.264
S -1.286 -1.298 -2.937
C -1.393 -1.849 -0.260
C -2.158 -0.722 0.390
C -2.327 0.510 -0.080
C 1.123 -0.067 -0.339
C 1.027 1.232 -0.836
C 1.185 2.324 0.009
C 1.439 2.128 1.362
C 1.546 0.836 1.863
C 1.389 -0.255 1.014
H 1.307 -2.141 -0.821
H 1.358 -1.066 -2.228
H -2.105 -2.627 -0.543
H -0.723 -2.280 0.490
H -2.615 -0.991 1.335
H -2.909 1.231 0.477
H -1.902 0.835 -1.018
H 0.819 1.383 -1.887
H 1.109 3.328 -0.388
H 1.562 2.976 2.021
H 1.752 0.677 2.912
H 1.480 -1.260 1.407

Saddle point (Å), 230 kJ/mol above the start
C -1.847 -1.034 -0.376
C -1.142 -0.563 -1.657
S -2.769 -2.372 -0.391
C -1.699 -0.201 0.896
C -0.266 -0.062 1.409
C 0.641 -1.033 0.920
C 0.060 0.246 -1.269
C 1.234 -0.442 -0.765
C 2.330 0.395 -0.321
C 1.979 1.502 0.379
C 0.586 1.823 0.432
C -0.205 1.452 -0.694
H -0.931 -1.430 -2.281
H -1.860 0.065 -2.194
H -2.148 0.780 0.715
H -2.301 -0.687 1.665
H -0.146 0.343 2.403
H 0.195 -1.961 0.576
H 1.555 -1.188 1.476
H 1.498 -1.366 -1.268
H 3.349 0.038 -0.369
H 2.699 2.095 0.925
H 0.274 2.670 1.029
H -1.143 1.956 -0.888

Product (Å), 130 kJ/mol from the start
C -1.858 -0.950 -0.391
C -1.122 -0.586 -1.696
S -2.914 -2.185 -0.367
C -1.622 -0.102 0.871
C -0.139 0.170 1.286
C 0.698 -0.999 0.769
C 0.080 0.201 -1.281
C 1.237 -0.540 -0.633
C 2.339 0.414 -0.267
C 1.927 1.450 0.468
C 0.432 1.516 0.637
C -0.186 1.399 -0.730
H -0.929 -1.495 -2.263
H -1.807 0.037 -2.276
H -2.161 0.841 0.741
H -2.119 -0.637 1.679
H -0.094 0.235 2.373
H 0.091 -1.902 0.685
H 1.545 -1.224 1.414
H 1.574 -1.387 -1.228
H 3.370 0.213 -0.515
H 2.579 2.211 0.871
H 0.102 2.390 1.192
H -1.079 1.954 -0.987

Changing bonds at start, saddle and product (Å; atoms numbered as listed): C5-C11 4.28, 2.29, 1.60; C6-C8 3.51, 1.88, 1.57